Isomers by computed energy, kcal/mol (gas phase, electronic energies; best shapes found; from a machine-learned potential, ±0.6 kcal/mol)

| isomer | energy |
|---|---|
| S=C1CCCC(S)C1 | 0.0 |
| C[C@@H]1C[C@@H](S)CC1=S | 2.6 |
| C=C1C[C@H](S)C[C@@H]1S | 9.4 |
| S[C@@H]1C[C@H]2C[C@@]2(S)C1 | 16.7 |
| C[C@H](S)C[C@H]1CC1=S | 38.2 |

| isomer | energy |
|---|---|
| N[C@@H]1CNC[C@@H](O)S1 | 0.0 |
| NCCNCC(O)=S | 0.4 |
| NC(S)CNCC=O | 10.8 |
| N=CCNCC(O)S | 12.2 |

| isomer | energy |
|---|---|
| CC1(O)CCC(Cl)=C1CCl | 0.0 |
| CC(=O)CC/C(Cl)=C/CCl | 6.8 |
| CC/C(Cl)=C(/CCl)C(C)=O | 7.2 |
| C[C@@]12CC[C@@H](Cl)[C@]1(CCl)O2 | 8.2 |

| isomer | energy |
|---|---|
| CC1N=C(N)C=NS1 | 0.0 |
| CC1NC(=N)C=NS1 | 2.7 |
| C=CS/N=C\C(=N)N | 20.3 |
| CC1NC(N)=C=NS1 | 46.1 |